Calculated reactions, lowest barriers found (electronic energies, gas phase; relative to separate molecules)

C=CC=C.CC(N)=C=O

| product | barrier (kJ/mol) | reaction energy (kJ/mol) | kind |
|---|---|---|---|
| CC1(N)CC=CCC1=O | 82 ± 3 | -226 ± 3 | [4+2] cycloaddition |
| C=CC(C)C(=O)C(C)=N | 116 ± 3 | -156 ± 3 | addition |
| C=C[C@H]1CC(=O)[C@]1(C)N | 117 ± 9 | -132 ± 3 | [2+2] cycloaddition |
| C/C=C\CNC(C)=C=O | 161 ± 3 | -61 ± 3 | addition |

C=CC=C.O=C=CCBr

| product | barrier (kJ/mol) | reaction energy (kJ/mol) | kind |
|---|---|---|---|
| C=C[C@H]1CC(=O)[C@H]1CBr | 69 ± 3 | -91 ± 3 | [2+2] cycloaddition |
| O=C1CC=CCC1CBr | 115 ± 9 | -205 ± 3 | [4+2] cycloaddition |

C=CC=C.CC(=C=O)CO

| product | barrier (kJ/mol) | reaction energy (kJ/mol) | kind |
|---|---|---|---|
| CC1(CO)CC=CCC1=O | 135 ± 2 | -215 ± 2 | [4+2] cycloaddition |
| C=C[C@H]1CC(=O)[C@@]1(C)CO | 148 ± 9 | -108 ± 2 | [2+2] cycloaddition |
| C=CC(C)C(=O)/C(C)=C/O | 160 ± 2 | -144 ± 2 | addition |
| C=CC(C)OCC(C)=C=O | 221 ± 2 | -61 ± 2 | addition |
| C/C=C/COCC(C)=C=O | 290 ± 2 | -54 ± 2 | addition |

C=CC=C.C=CCC(C)=C=O

| product | barrier (kJ/mol) | reaction energy (kJ/mol) | kind |
|---|---|---|---|
| C=CC[C@]1(C)C(=O)C[C@H]1C=C | 85 ± 2 | -110 ± 2 | [2+2] cycloaddition |
| C=CCC1(C)CC=CCC1=O | 125 ± 2 | -207 ± 2 | [4+2] cycloaddition |